Computed reactions, easiest found (gas phase, no zero-point energy; products apart; closed-shell steps only; ±2 kJ/mol)

Reactant: CNCC(C)CO
Product: C=C(C)CO.CN
Barrier: 294 kJ/mol
Reaction energy: 72 kJ/mol

Reactant: CNCC(C)CO
Product: C=C(C)CNC.O
Barrier: 305 kJ/mol
Reaction energy: 43 kJ/mol

Reactant: CNCC(C)CO
Product: C=CCNC.CO
Barrier: 376 kJ/mol
Reaction energy: 117 kJ/mol

Reactant: CNCC(C)CO
Product: C=O.CCCNC
Barrier: 387 kJ/mol
Reaction energy: 85 kJ/mol

Reactant: CNCC(C)CO
Product: C=NC.CCCO
Barrier: 442 kJ/mol
Reaction energy: 83 kJ/mol